Calculated start, saddle point and product (gas phase, no zero-point energy; from a machine-learned potential, ±1.3 kcal/mol)

BC1=CONCO1 → BC(=O)C=O.C=N (retro-[4+2] cycloaddition)

13
reactant, positions in Å
B 1.371 0.093 1.831
C 0.460 0.047 0.623
C -0.881 0.166 0.798
O -1.820 0.037 -0.162
N -1.277 -0.440 -1.408
C 0.005 0.177 -1.627
O 0.968 -0.158 -0.646
H 0.872 0.300 2.891
H 2.540 -0.085 1.723
H -1.308 0.398 1.762
H -1.137 -1.435 -1.245
H 0.383 -0.174 -2.583
H -0.148 1.258 -1.645

13
transition state, 37.7 kcal/mol above the reactant
B 0.603 0.185 2.196
C 0.544 -0.130 0.684
C 1.228 0.683 -0.292
O 1.190 0.414 -1.500
N -0.827 -0.108 -2.089
C -1.352 -0.476 -0.912
O -0.185 -1.099 0.211
H 1.446 0.929 2.584
H -0.149 -0.346 2.944
H 1.680 1.621 0.056
H -0.402 -0.909 -2.553
H -1.770 0.338 -0.323
H -1.933 -1.392 -0.886

13
product, -4.2 kcal/mol relative to the reactant
B 0.714 0.107 1.873
C 1.265 -0.308 0.484
C 1.660 0.383 -0.815
O 2.193 -0.211 -1.716
N -1.027 -0.000 -1.052
C -2.213 -0.009 -0.599
O 1.415 -1.513 0.645
H 1.485 0.353 2.740
H -0.450 0.005 2.079
H 1.448 1.462 -0.862
H -0.949 -0.560 -1.901
H -2.428 0.541 0.312
H -3.040 -0.541 -1.067

Bond lengths, start to saddle to product (Å; atoms in order): O4–N5 1.44, 2.17, 3.30; C6–O7 1.41, 1.74, 4.12